Loss of bromide: 7 computed examples (gas phase, electronic energies; relative to separate molecules; products in contact; closed-shell steps only)

reaction energy in kJ/mol
NN[C@@H](O)[C@@H](Br)[C@H](O)F>>[Br-].[NH3+]N/C(O)=C\C(O)F  17 ± 3
C[C@@H](CN)[C@](O)(Br)CC#N>>CC(C[NH3+])/C(O)=C\C#N.[Br-]  3 ± 3
OCBr.c1cc[nH]c1>>C1=CC[NH+]=C1.C=O.[Br-]  47 ± 3
CCC(C)(C)OC(N)Br>>CCC(C)(C)[OH+]C=N.[Br-]  210 ± 3
OCBr.c1cc[nH]c1>>C1=C[NH+]=CC1.C=O.[Br-]  60 ± 2
BrO[C@@H]1O[C@]12COSC2>>O=C/[O+]=C1\COSC1.[Br-]  53 ± 9
CC1(C)COC(Br)=C1N>>CC1(C)C=[O+]C=C1N.[Br-]  142 ± 3